Calculated reactions and barriers (gas phase, electronic energies; products apart; closed-shell steps only; from a machine-learned potential, ±0.7 kcal/mol)

CCC1=C(Br)[CH2:1][CH2:2][N:3](C)[O:4]1 → CCC(C(Br)=[CH2:1])=[O:4].C[N:3]=[CH2:2] (retro-[4+2] cycloaddition): broken C1–C2, N3–O4; ΔE = -5.2 kcal/mol, barrier 26.1 kcal/mol

CCC1=[C:1](Br)CC[N:2]([CH3:3])[O:4]1 → CCC([CH:1](Br)CC[N:2]=[CH2:3])=[O:4] (rearrangement): broken N2–O4, C3–H5; formed C1–H5; ΔE = -31.3 kcal/mol, barrier 30.1 kcal/mol

CCC1=[C:1](Br)C[CH2:2][N:3](C)[O:4]1 → CCC([CH:1](Br)C/[CH:2]=[N:3]\C)=[O:4] (rearrangement): broken C2–H5, N3–O4; formed C1–H5; ΔE = -30.9 kcal/mol, barrier 42.9 kcal/mol


C[C@@H]1[C@@H](CO)[O:1][CH2:2][NH:3]N1C → C[C@H]([C@@H](CO)[OH:1])N(C)[N:3]=[CH2:2] (rearrangement): broken O1–C2, N3–H4; formed O1–H4; ΔE = 3.0 kcal/mol, barrier 61.5 kcal/mol

C[N:3]1NCO[C@@H](CO)[C@@H:2]1[CH3:1] → C[NH:3]NCOC(CO)[CH:2]=[CH2:1] (rearrangement): broken C1–H4, C2–N3; formed N3–H4; ΔE = 21.3 kcal/mol, barrier 71.7 kcal/mol

CN1NC[O:3][C@@H:2](CO)[C@@H:1]1C → CN(NC[OH:3])/[C:1](C)=[CH:2]/CO (rearrangement): broken C1–H4, C2–O3; formed O3–H4; ΔE = 11.0 kcal/mol, barrier 85.4 kcal/mol

C[C@H]1[C@H](CO)OC[NH:1][N:2]1[CH3:3] → C[C@@H]([C@H](CO)OC[NH2:1])[N:2]=[CH2:3] (rearrangement): broken N1–N2, C3–H4; formed N1–H4; ΔE = -6.8 kcal/mol, barrier 88.3 kcal/mol

C[C@@H]1N(C)NCO[C@H:1]1[CH2:2][OH:3] → CC1N(C)NCO[CH2:1]1.[CH2:2]=[O:3] (loss of formaldehyde): broken C1–C2, O3–H4; formed C1–H4; ΔE = 21.1 kcal/mol, barrier 105.7 kcal/mol